Calculated barriers (electronic energies, gas phase; relative to separate molecules; closed-shell steps only; from a machine-learned potential)

reaction, barrier (kcal/mol)
C/N=C\C(=O)Br.N=C1[C]OC(F)=N1>>C/N=C\C(=O)C1(Br)OC(F)=NC1=N,-1.1 ± 0.9
CC1=NCCN(O)C1>>CC1=NCC=NC1.O,60.6 ± 0.6
CC1=NCCN(O)C1>>C=NCC/N=C(/C)O,66.6 ± 2.1
CC1=NCCN(O)C1>>C=C1CN(O)CCN1,67.5 ± 0.6
CC1=NCCN(O)C1>>CC/N=C(/C)CN=O,107.0 ± 0.6
CC1=NCCN(O)C1>>CC(C)=NCCN=O,110.0 ± 0.6
CC(C)C(=N)C(N)=O>>CC(C)C(=N)C(=N)O,52.1 ± 0.6
CC(C)C(=N)C(N)=O>>CC(C)C1=NC1(N)O,60.9 ± 0.6
CC(C)C(=N)C(N)=O>>CC(C)=C([NH-])C(=[NH2+])O,63.2 ± 0.6
CC(C)C(=N)C(N)=O>>CC(C)C#N.N.[C-]#[O+],65.7 ± 0.6
CC(C)C(=N)C(N)=O>>CC(C)C=N.N=C=O,88.6 ± 0.6
CC(C)C(=N)C(N)=O>>CCC.N#CC(N)=O,103.1 ± 0.6